Isomers, calculated energies in kcal/mol (gas phase, no zero-point energy; best shapes found; from a machine-learned potential, ±0.6 kcal/mol)

isomer,energy
CCCCC(=N)SC,0.0
CCC/C=C(/N)SC,7.8
CCC/C=C(/[NH-])[SH+]C,66.2